Lowest calculated barriers found (gas phase, electronic energies; relative to separate molecules; products apart, ions in contact; closed-shell steps only)

**O=NS[C@@]1(Br)N[C@@H]1F**
* O=NNC(F)C(=S)Br, barrier 129 ± 3 kJ/mol, reaction energy -74 ± 2 kJ/mol
* O=NC(F)NC(=S)Br, barrier 136 ± 3 kJ/mol, reaction energy -99 ± 2 kJ/mol
* Br.O=NSC1=NC1F, barrier 167 ± 2 kJ/mol, reaction energy +64 ± 2 kJ/mol
* FC1N=C1Br.ON=S, barrier 176 ± 2 kJ/mol, reaction energy +116 ± 2 kJ/mol
* N=C(Br)C(F)ON=S, barrier 186 ± 2 kJ/mol, reaction energy -55 ± 2 kJ/mol
* F.O=NSC1(Br)C=N1, barrier 263 ± 2 kJ/mol, reaction energy +72 ± 2 kJ/mol
**CC1ON=CSN1S**
* C/C=N/S.O=NC=S, barrier 191 ± 2 kJ/mol, reaction energy +161 ± 9 kJ/mol
* C#N.CC=O.S=NS, barrier 202 ± 9 kJ/mol, reaction energy +39 ± 9 kJ/mol
* CC(N=[SH+])O/N=C\[S-], barrier 215 ± 9 kJ/mol, reaction energy +180 ± 9 kJ/mol
* C=CN(S)SCN=O, barrier 244 ± 3 kJ/mol, reaction energy +125 ± 2 kJ/mol
* CC1ON[C]SN1S, barrier 279 ± 2 kJ/mol, reaction energy +94 ± 2 kJ/mol
* C=CO/N=C\SNS, barrier 293 ± 2 kJ/mol, reaction energy +73 ± 2 kJ/mol
* CC#[N+]S.O/N=C\[S-], barrier 304 ± 2 kJ/mol, reaction energy +200 ± 2 kJ/mol
* C/C(=N\S)ONC=S, barrier 306 ± 2 kJ/mol, reaction energy -22 ± 2 kJ/mol
**CCN/C(CC)=N\CF**
* C/C=C(/NCC)NCF, barrier 254 ± 3 kJ/mol, reaction energy +9 ± 3 kJ/mol
* CC.CCC(=N)/N=C\F, barrier 325 ± 3 kJ/mol, reaction energy +41 ± 3 kJ/mol
* CC.CCN=C=NCF, barrier 394 ± 3 kJ/mol, reaction energy +79 ± 3 kJ/mol
**C=C(S)C1=NCCN1**
* CC(=S)C1=NCCN1, barrier 243 ± 2 kJ/mol, reaction energy -18 ± 2 kJ/mol
* C=C(S)C(=N)/N=C\C, barrier 357 ± 2 kJ/mol, reaction energy +59 ± 2 kJ/mol
* C=C=C1N=CCN1.S, barrier 392 ± 3 kJ/mol, reaction energy +185 ± 2 kJ/mol
* C=N/C(=N\C)C(=C)S, barrier 456 ± 2 kJ/mol, reaction energy +95 ± 2 kJ/mol
**COC(=C=NC=C=O)CC=O**
* COC(=C\C=O)/C=N/C=C=O, barrier 240 ± 3 kJ/mol, reaction energy -72 ± 3 kJ/mol
* COC(/C=N/C=C=O)=C/C=O, barrier 333 ± 9 kJ/mol, reaction energy -76 ± 3 kJ/mol
**C/C=C\C=C=O.OB1NCC1Br**
* C/C=C\[C@@H]1B(O)NC[C@@H](Br)C1=O, barrier 140 ± 4 kJ/mol, reaction energy -217 ± 4 kJ/mol
* C/C=C\CC(=O)OB1NCC1Br, barrier 152 ± 4 kJ/mol, reaction energy -125 ± 4 kJ/mol
* CC/C=C\C(=O)[C@@H]1NB(O)[C@H]1Br, barrier 245 ± 4 kJ/mol, reaction energy -116 ± 4 kJ/mol
* C[C@@H](/C=C\C=O)[C@H]1NB(O)[C@@H]1Br, barrier 248 ± 9 kJ/mol, reaction energy -102 ± 4 kJ/mol